Loss of ketene, calculated barrier and reaction energy (electronic energies, gas phase; products apart; closed-shell steps only; from a machine-learned potential, ±0.5 kcal/mol)

barrier, reaction energy in kcal/mol
- CC(=O)N/C=C\P → C=C=O.N=CCP: 83.0, 40.5
- C#COC1CCS1 → C1=CSC1.C=C=O: 29.3, -13.6
- C=C(O)C(C)(C#CC)CC → C=C=O.CC=C=C(C)CC: 53.2, 17.0
- O=C=C[C@@H](O)[C@@H]1CN1 → C=C=O.O=CC1CN1: 63.1, 13.4
- C=CC(CC(C)=O)OC(C)=N → C=C=O.C=CC(C)OC(C)=N: 92.2, 27.0
- CC(=O)O/C=C/P → C=C=O.O/C=C/P: 73.9, 35.5